Calculated relative energies of isomers, kcal/mol (gas phase, electronic energies; best shapes found)

CC(C)C1=CC(=O)C=CC1([O-])F  0.0
CC(C)C1=CC([O-])(F)C=CC1=O  2.5 ± 0.8
CC(C)C1(F)C=C([O-])C=CC1=O  5.3 ± 0.8
CC(C)C1=CC([O-])=CC(F)C1=O  6.0 ± 0.8

C=C=CC(Br)/C=C/C=O  0.0
C=C=CC(Br)/C=C\C=O  2.6 ± 0.6
C#CCC(C=O)/C=C/Br  6.3 ± 0.6
C#CCC(/C=C/Br)=C\O  9.3 ± 0.6
C=C=CO/C=C/C=C/Br  20.4 ± 0.6
Br/C=C/C1C=C=COC1  30.7 ± 0.6
O[C@@H]1C=C=C[C@H]1/C=C/Br  45.6 ± 2.1

COC1=COC(N(C)C)C1  0.0
COC(C=O)/C=C/N(C)C  3.0 ± 0.7
CO/C=C/C(C=O)N(C)C  5.0 ± 0.7

C=CSC=O  0.0
O/C=C/C=S  4.3 ± 0.4
OC1C=CS1  14.5 ± 0.4